Lowest calculated barriers found (electronic energies, gas phase; relative to separate molecules; ±0.4 kcal/mol)

reactant: C=CCCC(=O)C=C.O
product: C=CCCC(O)(O)C=C
barrier: 40.7 kcal/mol
reaction energy: -5.5 kcal/mol

reactant: C=CCCC(=O)C=C.O
product: C=CCCC(=O)CCO
barrier: 49.6 kcal/mol
reaction energy: -13.7 kcal/mol

reactant: C=CCCC(=O)C=C.O
product: C=CC(=O)CCC(C)O
barrier: 53.6 kcal/mol
reaction energy: -16.6 kcal/mol

reactant: C=CCCC(=O)C=C.O
product: C=CCCC(=O)C(C)O
barrier: 55.9 kcal/mol
reaction energy: -15.7 kcal/mol

reactant: C=CCCC(=O)C=C.O
product: C=CC(=O)CCCCO
barrier: 60.8 kcal/mol
reaction energy: -11.6 kcal/mol